Calculated reaction energies (gas phase, electronic energies; relative to separate molecules; products apart, ions in contact; closed-shell steps only; machine-learned potential)

CC([O:4][S+:3](C)[C:1]#[CH:2])=[O:5] → Cc1[o:4][c:1]([S:3]C)[cH:2][o+:5]1 (rearrangement): broken S3–O4; formed C1–O4, C2–O5; energy change -183 ± 2 kJ/mol

C#C[S+:1]([CH3:2])[O:3]C(C)=[O:4] → C#C[S+:1]=[CH2:2].CC(=[O:3])[OH:4] (loss of acetic acid): broken S1–O3, C2–H5; formed H5–O4; energy change 7 ± 2 kJ/mol

C[S+:2](C#[CH:1])[O:3][C:5](=O)[CH3:4] → C[S+:2]=C=[CH:1][CH3:4].O=[C:5]=[O:3] (loss of carbon dioxide): broken S2–O3, C4–C5; formed C1–C4; energy change -186 ± 2 kJ/mol

C[C@@H]1CN[C@@]2(C)C[C@:1]1([SH:2])[O:3]2 → C[C@@H]1CN[C@](C)([OH:3])C[C:1]1=[S:2] (rearrangement): broken C1–O3, S2–H4; formed O3–H4; energy change -67 ± 3 kJ/mol

C[C@@H]1CN[C@@:1]2(C)[CH2:2][C@:3]1(S)[O:4]2 → CC(CN[C:1](C)=[O:4])[C:3](S)=[CH2:2] (rearrangement): broken C1–C2, C3–O4; energy change -80 ± 3 kJ/mol

C[C@@H]1CN[C@@:1]2(C)[CH2:2][C@:3]1(S)[O:4]2 → CC(CN[C:1](C)=[CH2:2])[C:3](S)=[O:4] (rearrangement): broken C1–O4, C2–C3; energy change -36 ± 3 kJ/mol

C[C@@H]1CN[C@]2(C)O[C@@:2]1([SH:3])[CH2:1]2 → CC1CNC(C)([CH3:1])O[C:2]1=[S:3] (rearrangement): broken C1–C2, S3–H4; formed C1–H4; energy change -62 ± 3 kJ/mol

C[C@@]12C[C@@:2](S)([C@H:1](C)CN1)[O:3]2 → C[C@@]12C[C@H:2](S)[C@@:1](C)(CN1)[O:3]2 (rearrangement): broken C1–H4, C2–O3; formed C1–O3, C2–H4; energy change -73 ± 3 kJ/mol

CN(C)C[N:3]=[S:4].Nc1n[cH:2]cn[cH:1]1 → CN(C)C[N:3]1[C@@H:1]2N=C[C@@H:2](N=C2N)[S:4]1 ([4+2] cycloaddition): formed C1–N3, C2–S4; energy change -82 ± 9 kJ/mol

CN(C)C[N:3]=[S:4].c1cn[cH:2]c([NH2:1])n1 → CN(C)C[NH:3][S:4][CH:2]1N=CC=NC1=[NH:1] (addition): broken N1–H5; formed C2–S4, H5–N3; energy change -27 ± 9 kJ/mol

CN(C)[CH2:3]N=[S:4].Nc1cnc[cH:1][n:2]1 → CN(C)/[CH:3]=N/[S:4][CH:1]1C=NC=C(N)[NH:2]1 (addition): broken C3–H5; formed C1–S4, N2–H5; energy change -88 ± 9 kJ/mol

CN(C)[CH2:3]N=[S:4].N[c:1]1nccn[cH:2]1 → CN(C)/[CH:3]=N/[S:4][C@@H:2]1N=CC=N[C@H:1]1N (addition): broken C3–H5; formed C1–H5, C2–S4; energy change -54 ± 9 kJ/mol

C1C2=NS[C@:2]([OH:1])([Cl:3])[C@H]12 → C1C2=NS[C:2](=[O:1])C12.[ClH:3] (loss of hydrogen chloride): broken O1–H4, C2–Cl3; formed Cl3–H4; energy change -12 ± 2 kJ/mol

O[C@:1]1(Cl)[S:2]N=[C:3]2C[C@@H:4]12 → O/[C:1](Cl)=[CH:4]/C[C:3]#[N+][S-:2] (rearrangement): broken C1–S2, C3–C4; energy change -98 ± 2 kJ/mol

FC[C:3](C=S)([CH2:2]C=[CH2:1])[SH:4] → C([CH3:1])=[CH2:2].FC[C:3](C=S)=[S:4] (loss of propene): broken C2–C3, S4–H5; formed C1–H5; energy change 92 ± 3 kJ/mol

FCC(C=S)(C[CH:2]=[CH2:1])[SH:3] → FC[C@]1(C=S)C[C@@H:2]([CH3:1])[S:3]1 (rearrangement): broken S3–H4; formed C1–H4, C2–S3; energy change -33 ± 3 kJ/mol

FCC(C=S)(C[CH:2]=[CH2:1])[SH:3] → FCC1(C=S)C[CH2:2][CH2:1][S:3]1 (rearrangement): broken S3–H4; formed C1–S3, C2–H4; energy change -89 ± 3 kJ/mol

C=C[CH2:1]C([SH:2])([CH:3]=[S:4])[CH2:5][F:6] → C=C[CH2:1][C@]12[S:2][C@H:3]1[S:4][CH2:5]2.[FH:6] (loss of hydrogen fluoride): broken C1–H7, S2–H8, C5–F6; formed C1–H8, S2–C3, S4–C5, F6–H7; energy change 36 ± 3 kJ/mol

C[C@@]1(N)C[CH2:1][C@@H:2]1[CH2:3][Cl:4] → C[C@@]1(N)C[CH2:1][CH2:3][C@@H:2]1[Cl:4] (rearrangement): broken C1–C2, C3–Cl4; formed C1–C3, C2–Cl4; energy change -79 ± 2 kJ/mol

C[C@:1]1([NH2:2])[C@@H](CCl)C[CH2:3]1 → C[C:1]1=[CH:3]CC1CCl.[NH3:2] (loss of ammonia): broken C1–N2, C3–H4; formed N2–H4; energy change 85 ± 2 kJ/mol

ClC[C@H]1CC[C@@:2]1([CH3:1])[NH2:3] → ClCC1CC[C:2]1=[CH2:1].[NH3:3] (loss of ammonia): broken C1–H4, C2–N3; formed N3–H4; energy change 87 ± 2 kJ/mol

C[C@@:1]1([NH2:2])CC[C@@H:3]1[CH2:4]Cl → C[C-:1](CC/[CH:3]=[CH:4]/Cl)[NH3+:2] (rearrangement): broken C1–C3, C4–H5; formed N2–H5; energy change 272 ± 2 kJ/mol

C[C@@:1]1([NH2:2])CC[C@@H:3]1CCl → C[C:1](CC[CH2:3]CCl)=[NH:2] (rearrangement): broken C1–C3, N2–H4; formed C3–H4; energy change -35 ± 2 kJ/mol

C[C@:1]1([NH2:2])[C@@H](CCl)C[CH2:3]1 → C[C:1](C(CCl)C[CH3:3])=[NH:2] (rearrangement): broken C1–C3, N2–H4; formed C3–H4; energy change -36 ± 2 kJ/mol

CC[C@H](C)[C@@](C)(N)[C@H]([NH2:1])[SH:2] → CC[C@H](C)[C@@](C)(N)[C@H]([NH3+:1])[S-:2] ([1,3] hydrogen shift): broken S2–H3; formed N1–H3; energy change 64 ± 3 kJ/mol

CC[C@H](C)[C@@:1](C)(N)[C@H:2](N)[SH:3] → CC[C@H](C)[C@@H:1](C)N.N[CH:2]=[S:3] (fragmentation): broken C1–C2, S3–H4; formed C1–H4; energy change 22 ± 3 kJ/mol

C[C@H]([OH:1])[C@@:2](C)(N=[S:3])[C@@:4](C)(N)[OH:5] → CC([OH:1])/[C:2](C)=N\[SH:3].C[C:4](N)=[O:5] (fragmentation): broken O1–H6, C2–C4, O5–H7; formed O1–H7, S3–H6; energy change -93 ± 9 kJ/mol

C[C@](N)(O)[C@:3](C)(N=[S:4])[C@H:1](C)[OH:2] → CC(N)(O)/[C:3](C)=N\[SH:4].C[CH:1]=[O:2] (loss of acetaldehyde): broken C1–C3, O2–H5; formed S4–H5; energy change -19 ± 9 kJ/mol

C[C@H](O)[C@@](C)(N=S)[C@@:1](C)([NH2:2])[OH:3] → C[C@H](O)[C@@](C)(N=S)[C:1](C)=[O:3].[NH3:2] (loss of ammonia): broken C1–N2, O3–H4; formed N2–H4; energy change 22 ± 9 kJ/mol

C[C@H](O)[C@@](C)(N=S)[C@@:1](C)([NH2:2])[OH:3] → C[C@H](O)[C@@](C)(N=S)[C:1](C)=[NH:2].[OH2:3] (loss of water): broken C1–O3, N2–H4; formed O3–H4; energy change 36 ± 9 kJ/mol

C[C@H](O)[C@@](C)(N=S)[C@:1](N)([CH3:2])[OH:3] → C[C@H](O)[C@@](C)(N=S)[C:1](N)=[CH2:2].[OH2:3] (loss of water): broken C1–O3, C2–H4; formed O3–H4; energy change 55 ± 9 kJ/mol

N[C:3](S)=[C:4]=CCN1OS1.OC/[C:2](Cl)=C\[CH3:1] → N[C@@:3](S)([C@:2](Cl)(C=[CH2:1])CO)/[CH:4]=C\CN1OS1 (addition): broken C1–H5; formed C2–C3, H5–C4; energy change -116 ± 4 kJ/mol

C/[CH:1]=[C:2](/Cl)CO.N[C:3](S)=C=[CH:4]CN1OS1 → C[C@H:1]([C@H:2](Cl)CO)[C@@:3](N)(S)C#[C:4]CN1OS1 (addition): broken C4–H5; formed C1–C3, C2–H5; energy change -81 ± 4 kJ/mol

F[C@@H]1[C@H:4]([O:3][CH2:2][OH:1])[CH2:5]1 → FC([CH:4]=[O:3])[CH3:5].[O:1]=[CH2:2] (loss of formaldehyde): broken O1–H6, C2–O3, C4–C5; formed C5–H6; energy change -30 ± 2 kJ/mol

F[C@H]1C[C@H]1[O:3][CH2:2][OH:1] → F[C@H]1C[C@H]1[OH:3].[O:1]=[CH2:2] (loss of formaldehyde): broken O1–H4, C2–O3; formed O3–H4; energy change 67 ± 2 kJ/mol

OCO[C@@H:1]1[CH2:2][C@@H:3]1F → OCO/[CH:1]=[C:3](\F)[CH3:2] (rearrangement): broken C1–C2, C3–H4; formed C2–H4; energy change -51 ± 2 kJ/mol

OCO[C@@H:1]1[CH2:2][C@@H:3]1F → OCO/[C:1]([CH3:2])=[CH:3]\F (rearrangement): broken C1–H4, C2–C3; formed C2–H4; energy change -62 ± 2 kJ/mol

OC[O:1][C@H:2]1[C@@H](F)[CH2:3]1 → FC1[CH:2]=[CH:3]1.OC[OH:1] (fragmentation): broken O1–C2, C3–H4; formed O1–H4; energy change 123 ± 2 kJ/mol

OCO[C@@H]1[CH2:1][C@@H:2]1[F:3] → OCOC1[CH:1]=[CH:2]1.[FH:3] (loss of hydrogen fluoride): broken C1–H4, C2–F3; formed F3–H4; energy change 122 ± 2 kJ/mol

CO[CH:1]([CH3:2])[O:3]C(OCBr)=[C:4]=O → CO[CH:1]=[CH2:2].O=[CH:4]C(OCBr)=[O:3] (fragmentation): broken C1–O3, C2–H5; formed C4–H5; energy change -66 ± 3 kJ/mol

CO[CH:1](C)[O:2][C:3](=C=[O:4])OCBr → BrCO[C:3]#C[OH:4].CO[C:1](C)=[O:2] (fragmentation): broken C1–H5, O2–C3; formed O4–H5; energy change 68 ± 3 kJ/mol

CC(O[CH3:1])O[C:2](=C=[O:3])OCBr → C[C@H]1O[CH2:1][C@:2]([C][OH:3])(OCBr)O1 (rearrangement): broken C1–H4; formed C1–C2, O3–H4; energy change 41 ± 3 kJ/mol

COC(C)O[C:1](=C=[O:2])[O:3][CH2:4]Br → Br[CH:4]=[O:3].COC(C)O[C:1]#C[OH:2] (fragmentation): broken C1–O3, C4–H5; formed O2–H5; energy change 121 ± 3 kJ/mol

C[CH:3]([O:2][CH3:1])[O:4]C(=C=O)OCBr → C[CH:3]=[O:2].O=C=C(OCBr)[O:4][CH3:1] (loss of acetaldehyde): broken C1–O2, C3–O4; formed C1–O4; energy change 92 ± 3 kJ/mol

CC[C@@](C)(NC)[C@H:1]([Cl:2])[CH2:3]O → CCC(C)(NC)/[CH:1]=[CH:3]/O.[ClH:2] (loss of hydrogen chloride): broken C1–Cl2, C3–H4; formed Cl2–H4; energy change 62 ± 3 kJ/mol

CC[C@@](C)([NH:1]C)[C@H:2](Cl)CO → CCC(C)([NH2+:1]C)[C-:2](Cl)CO ([1,3] hydrogen shift): broken C2–H3; formed N1–H3; energy change 230 ± 3 kJ/mol

CN[C@:2](C)([CH2:1]C)[C@H:3](Cl)CO → CN/[C:2](C)=[CH:1]\C.OC[CH2:3]Cl (fragmentation): broken C1–H4, C2–C3; formed C3–H4; energy change 73 ± 3 kJ/mol

CC[C@@:1]([C@H](Cl)CO)([CH3:2])[NH:3]C → CC[C:1](C(Cl)CO)=[CH2:2].C[NH2:3] (loss of methylamine): broken C1–N3, C2–H4; formed N3–H4; energy change 68 ± 3 kJ/mol

CC[C@@:1](C)([NH:2]C)[C@H:3](Cl)CO → CC/[C:1](C)=[N:2]/C.OC[CH2:3]Cl (fragmentation): broken C1–C3, N2–H4; formed C3–H4; energy change 55 ± 3 kJ/mol